Computed reactions, easiest found (electronic energies, gas phase; products apart; closed-shell steps only; machine-learned potential, ±3 kJ/mol)

{"reactant": "NC/C(S)=C\\Cl", "reactions_kj_mol": [{"product": "NCC(=S)CCl", "barrier": 231, "reaction_energy": -3, "type": "[1,3] hydrogen shift"}]}

---

{"reactant": "CC[C@@](C)(CS)O[C@H](O)Cl", "reactions_kj_mol": [{"product": "CCC(C)(CS)OC=O.Cl", "barrier": 72, "reaction_energy": -16, "type": "loss of hydrogen chloride"}, {"product": "CCC(C)(O)CS.O=CCl", "barrier": 180, "reaction_energy": 24}, {"product": "C=S.CC[C@H](C)O[C@H](O)Cl", "barrier": 346, "reaction_energy": 109}]}

---

{"reactant": "C#C/C(=C\\C)CC(=C)OC", "reactions_kj_mol": [{"product": "C=C=C(C=C)CC(=C)OC", "barrier": 225, "reaction_energy": 4, "type": "[1,5] hydrogen shift"}]}